Lowest calculated barriers found (gas phase, no zero-point energy; products apart; from a machine-learned potential)

# C=C[C@H]1O[C@H]2C=C2C1(C)C
1. C=CC=O.CC(C)=C1C=C1; Ea = 106 ± 2 kJ/mol; energy change 55 ± 2 kJ/mol
2. C=C=COC1CC1=C(C)C; Ea = 206 ± 2 kJ/mol; energy change 8 ± 2 kJ/mol
3. C=CC1/C(=C\C=O)C1(C)C; Ea = 212 ± 9 kJ/mol; energy change -146 ± 2 kJ/mol
4. C=CC1OC=C=CC1(C)C; Ea = 299 ± 2 kJ/mol; energy change -37 ± 2 kJ/mol
5. C[C@]12CCC[C@H]1O[C@H]1C=C12; Ea = 320 ± 9 kJ/mol; energy change -78 ± 2 kJ/mol
6. C=CC(OC1C=C1)C(=C)C; Ea = 383 ± 2 kJ/mol; energy change 15 ± 2 kJ/mol
7. CC1(C)C2=C3CC[C@H]1O[C@@H]32; Ea = 412 ± 2 kJ/mol; energy change -49 ± 2 kJ/mol